Calculated relative energies of isomers, kcal/mol (electronic energies, gas phase; best shapes found)

isomer,energy
C=C1CC(CC#N)NC1=O,0.0
C=C(/C=C/CC#N)C(N)=O,11.6 ± 0.7
C=C(/C=C/CC#N)C(=N)O,24.1 ± 0.7
CC1(/C=C/CC#N)NC1=O,45.1 ± 0.7

isomer,energy
O=C/N=C\CCl,0.0
O/C=N\C=C/Cl,2.0 ± 0.4
O/C=N\C=C\Cl,3.8 ± 0.4

isomer,energy
C1=CCCCC1,0.0
C/C=C/C=C/C,13.8 ± 0.2
C/C=C\C=C\C,14.8 ± 0.2
C=C/C=C/CC,16.5 ± 0.2
C/C=C\C1CC1,25.9 ± 0.2
CCC1C=CC1,28.5 ± 0.2

isomer,energy
CC(C)(F)[C@]12[C@H]3[C@@H]1CC[C@H]32,0.0
C=C=C(CC=C)C(C)(C)F,7.7 ± 0.7
C[C@H]1C[C@H]1C#CC(C)(C)F,12.0 ± 0.7
CC(C)(F)C1=C=CCCC1,12.3 ± 0.7